Substitution at carbon, calculated barrier (gas phase, no zero-point energy; relative to separate molecules; closed-shell steps only)

(barrier; kcal/mol)
CNC.COC(=O)CC(=O)SC>>COC(=O)CC(=O)[S-].C[NH+](C)C  34.9 ± 0.8
C=[N+](C)[O-].CSC(=O)CP(C)C>>C=[N+](C)OC(=O)CP(C)C.C[S-]  37.6 ± 0.8
C=[N+](C)[O-].CSC(=O)CN>>C=[N+](C)OC.NCC(=O)[S-]  38.1 ± 0.7
C=[N+]=[N-].CSC(=O)CS(C)(=O)=O>>C=[N+]=NCC(=O)SC.CS(=O)[O-]  62.7 ± 2.2
C=[N+]=[N-].CSC(=O)CS(C)(=O)=O>>C=[N+]=NC.CSC(=O)CS(=O)[O-]  64.7 ± 2.2
CN.CSC(=O)CC1CC1>>C[NH2+]C.O=C([S-])CC1CC1  70.0 ± 0.7